Computed activation energies (gas phase, electronic energies; closed-shell steps only)

{
  "reactant": "CCOC(F)=C=CC(C)C",
  "reactions_kj_mol": [
    {
      "product": "C=C.CC(C)/C=C/C(=O)F",
      "barrier": 156,
      "error": 3,
      "type": "loss of ethylene"
    },
    {
      "product": "C/C=[O+]/[C-](F)/C=C\\C(C)C",
      "barrier": 187,
      "error": 3,
      "type": "[1,4] hydrogen shift"
    },
    {
      "product": "CC(C)CC#CF.CC=O",
      "barrier": 236,
      "error": 3,
      "type": "loss of acetaldehyde"
    },
    {
      "product": "CC/C(=C/C(C)C)C(=O)F",
      "barrier": 254,
      "error": 3,
      "type": "[1,3] shift of a group"
    }
  ]
}

* * *

{
  "reactant": "C[SiH](C)/C(=C/O)CC#N",
  "reactions_kj_mol": [
    {
      "product": "C[SiH](C)C(C=O)CC#N",
      "barrier": 277,
      "error": 3,
      "type": "[1,3] hydrogen shift"
    },
    {
      "product": "C[Si]1(C)N=CC/C1=C\\O",
      "barrier": 327,
      "error": 3
    },
    {
      "product": "C[SiH](C)/C(=C/O)C1C=N1",
      "barrier": 337,
      "error": 9
    },
    {
      "product": "C=[SiH]C.N#CC/C=C\\O",
      "barrier": 371,
      "error": 3
    }
  ]
}